Isomers, calculated energies in kcal/mol (gas phase, electronic energies; best shapes found; machine-learned potential, ±0.6 kcal/mol)

isomer,energy
C/C=C(\S)C(=S)SCCl,0.0
C[C@H]1C(=S)[C@]1(S)SCCl,25.5
CC1C(=S)C1([S-])[SH+]CCl,67.8

isomer,energy
C/N=C1\CC(C)C1(C)C,0.0
C=CC(C)(C)/C(C)=N/C,1.0
C=N[C@]1(C)[C@H](C)C1(C)C,8.1